Calculated reactions, lowest barriers found (gas phase, electronic energies; products apart; closed-shell steps only; machine-learned potential, ±3 kJ/mol)

reaction, reaction energy, barrier (kJ/mol)
O=C=N/N=C1/CCC(F)O1 >> F.O=C=N/N=C1/CC=CO1  85  263
O=C=N/N=C1/CCC(F)O1 >> O=C=N/N=C(\F)CCC=O  45  296
O=C=N/N=C1/CCC(F)O1 >> O=C=NNC1=CCC(F)O1  70  335
O=C=N/N=C1/CCC(F)O1 >> O=C=N/N=C(\O)C/C=C/F  56  349
O=C=N/N=C1/CCC(F)O1 >> O=C=N/N=C/CCC(=O)F  -11  387
O=C=N/N=C1/CCC(F)O1 >> O=C=NC1=NCCC(F)O1  -100  405
C1=NC=C2CC12 >> C=C1C=CN=C1  -182  5
C1=NC=C2CC12 >> C1=NCC2=C1C2  78  215
C1=NC=C2CC12 >> C1=NCC2C=C12  55  243
NC/N=C1\CO1 >> CC(=O)/N=C/N  -222  145
CCC(C)(C)Oc1ccccc1 >> CC=C(C)C.O=C1C=CC=CC1  137  223